Calculated relative energies of isomers, kJ/mol (gas phase, no zero-point energy; best shapes found; ±3 kJ/mol)

isomer,energy
C#CC(=S)C/C(C)=N\C=S,0
C#CC(=S)/C=C(C)/N=C\S,2
C=C(/C=C1/SC1=C)/N=C\S,3
CC1=N[C@H](S)C=C2C(=S)[C@H]21,24

isomer,energy
C[C@]1(CP)CCCC[C@H]1N,0
CC[C@@H](N)[C@@]1(C)CP[C@H]1C,59
C=C[C@](C)(CP)[C@H](N)CC,89
CC[C@H]1N[C@@H](C)[C@]1(C)CP,99

isomer,energy
CCN=C=C=C=O,0
O=C=CC1=NCC1,8
C/C=N/C#CC=O,72
CCC1=NC1=C=O,144